Computed barriers and reaction energies (gas phase, electronic energies; reactants and products apart; closed-shell steps only)

CC1(C)C/C1=C/[CH:2]([CH3:1])[F:3] → CC1(C)C/C1=C/[CH:2]=[CH2:1].[FH:3] (loss of hydrogen fluoride): broken C1-H4, C2-F3; formed F3-H4; barrier 62.0 ± 0.6 kcal/mol, energy change 12.2 ± 0.6 kcal/mol

C[CH:1](F)/C=C1/C[C:2]1(C)[CH3:3] → C/[C:1](F)=C\C1=[C:2](C)C1.[CH4:3] (loss of methane): broken C1-H4, C2-C3; formed C3-H4; barrier 96.3 ± 0.6 kcal/mol, energy change 27.5 ± 0.6 kcal/mol

C[C@@H:1]1[C@H](Cl)C[S:2]1.O=CSC#[C:3]Br → C[C@@H:1]1[C@H](Cl)C[S:2][C@@:3]1(Br)[C]SC=O (two become one): broken C1-S2; formed C1-C3, S2-C3; barrier 55.9 ± 2.2 kcal/mol, energy change -13.9 ± 0.9 kcal/mol

BrC#CS[CH:3]=[O:2].C[C@H]1SC[C@H:1]1Cl → C[C@H]1SC[C@:1]1(Cl)[C@@H:3](SC#CBr)[OH:2] (addition): broken C1-H4; formed C1-C3, H4-O2; barrier 72.1 ± 0.8 kcal/mol, energy change -10.6 ± 0.8 kcal/mol

C1=C[NH:2]C([NH2:1])=CC1 → C1=C[N-:2]C([NH3+:1])=CC1 ([1,3] hydrogen shift): broken N2-H3; formed N1-H3; barrier 53.2 ± 0.5 kcal/mol, energy change 42.5 ± 0.5 kcal/mol

C1=C[NH:2]C([NH2:1])=CC1 → C1=C[NH2+:2]C([NH-:1])=CC1 ([1,3] hydrogen shift): broken N1-H3; formed N2-H3; barrier 60.3 ± 0.5 kcal/mol, energy change 46.9 ± 0.5 kcal/mol

NC1=[CH:1]C[CH:2]=[CH:3][NH:4]1 → NC1=[N:4][CH2:3][C@H:2]2C[C@@H:1]12 (rearrangement): broken N4-H5; formed C1-C2, C3-H5; barrier 72.4 ± 0.5 kcal/mol, energy change 2.7 ± 0.5 kcal/mol

N[C:1]1=[CH:2]C[CH:3]=C[NH:4]1 → N[C@H:1]1[C@@H:2]2C[C@@H:3]2C=[N:4]1 (rearrangement): broken N4-H5; formed C1-H5, C2-C3; barrier 73.7 ± 0.5 kcal/mol, energy change 12.0 ± 0.5 kcal/mol

C1[CH:2]=C([NH2:1])N[CH:4]=[CH:3]1 → C1[C@H:2]2C(=[NH:1])N[CH2:4][C@@H:3]12 (rearrangement): broken N1-H5; formed C2-C3, C4-H5; barrier 84.4 ± 0.5 kcal/mol, energy change 3.8 ± 0.5 kcal/mol

C=NC(=[NH:1])[C:2](CCC)=[C:3]=C=O → C=NC1=[N:1][C:2]1(CCC)[CH:3]=C=O (rearrangement): broken N1-H4; formed N1-C2, C3-H4; barrier 40.9 ± 2.1 kcal/mol, energy change 12.4 ± 0.8 kcal/mol

C=NC(=N)C(=C=C=[O:1])[CH2:2]CC → C=NC(=N)/C(C#C[OH:1])=[CH:2]/CC ([1,5] hydrogen shift): broken C2-H3; formed O1-H3; barrier 77.9 ± 0.8 kcal/mol, energy change 13.4 ± 0.8 kcal/mol

C=[N:1][C:2](C(=C=C=O)CCC)=[NH:3] → C=[NH:1].CCCC(=C=C=O)[C:2]#[N:3] (fragmentation): broken N1-C2, N3-H4; formed N1-H4; barrier 96.9 ± 0.8 kcal/mol, energy change 11.9 ± 0.8 kcal/mol

CSC(F)=[C:2]=C(F)C#C[CH3:1] → CS/C(F)=[CH:2]\C(F)=C=C=[CH2:1] ([1,5] hydrogen shift): broken C1-H3; formed C2-H3; barrier 57.0 ± 0.7 kcal/mol, energy change -6.6 ± 0.7 kcal/mol

CSC(F)=[C:2]=C(F)C#C[CH3:1] → CS/C(F)=[CH:2]/C(F)=C=C=[CH2:1] ([1,5] hydrogen shift): broken C1-H3; formed C2-H3; barrier 60.4 ± 0.7 kcal/mol, energy change -6.8 ± 0.7 kcal/mol

CC#CC(F)=[C:1]=C(F)[S:2][CH3:3] → CC#C/C(F)=[C:1](/C(F)=[S:2])[CH3:3] ([1,3] shift of a group): broken S2-C3; formed C1-C3; barrier 66.4 ± 0.7 kcal/mol, energy change -29.8 ± 0.7 kcal/mol

C=CC[C:1]#[C:2]C(C)(CCC)[CH3:3] → C=CC/[CH:1]=[C:2]1\C(C)(CCC)[CH2:3]1 (rearrangement): broken C3-H4; formed C1-H4, C2-C3; barrier 106.7 ± 0.5 kcal/mol, energy change 5.2 ± 0.5 kcal/mol

O=C[C@@:1]12CC[C@@H:2]1[CH2:3][S:4]2 → O=C[C:1](CC[CH:2]=[CH2:3])=[S:4] (rearrangement): broken C1-C2, C3-S4; barrier 34.8 ± 2.1 kcal/mol, energy change -2.9 ± 0.6 kcal/mol

C[C:1]([C@@H]1C[C@@H]1O)([CH3:2])[F:3] → C[C:1]([C@@H]1C[C@@H]1O)=[CH2:2].[FH:3] (loss of hydrogen fluoride): broken C1-F3, C2-H4; formed F3-H4; barrier 51.2 ± 0.6 kcal/mol, energy change 17.4 ± 0.6 kcal/mol

CC(C)(F)[C@@H:1]1[CH2:2][C@@H:3]1O → CC(C)(F)/[CH:1]=[C:3](\O)[CH3:2] (rearrangement): broken C1-C2, C3-H4; formed C2-H4; barrier 69.4 ± 0.6 kcal/mol, energy change -12.6 ± 0.6 kcal/mol

CC(C)(F)[C@@H:1]1[CH2:2][C@@H:3]1O → CC(C)(F)[C:1](=[CH2:2])[CH2:3]O (rearrangement): broken C1-H4, C2-C3; formed C3-H4; barrier 71.4 ± 0.6 kcal/mol, energy change -5.5 ± 0.6 kcal/mol

CC(C)(F)[C@@H]1[CH2:1][C@@H:2]1[OH:3] → CC(C)(F)C([CH3:1])[CH:2]=[O:3] (rearrangement): broken C1-C2, O3-H4; formed C1-H4; barrier 71.5 ± 0.6 kcal/mol, energy change -18.1 ± 0.6 kcal/mol